Calculated reactions (gas phase, electronic energies; relative to separate molecules; ±3 kJ/mol)

Reactions of CC(=O)OC1=CCC1.Cl

| product | barrier (kJ/mol) |
|---|---|
| CC(O)(Cl)OC1=CCC1 | 107 |
| CC(=O)Cl.OC1=CCC1 | 122 |
| CC(=O)O[C@H]1CC[C@@H]1Cl | 174 |